Calculated reaction energies (gas phase, no zero-point energy; relative to the pair in contact; products in contact; ±0.7 kcal/mol)

C[O:1]P(=O)(O)[OH:2].[Br-] → C[OH+:1]P([O-])(O)=[O:2].[Br-] (hydrogen shift, carried by another molecule): broken O2–H3; formed O1–H3; energy change +16 kcal/mol

C[O:1][P:2](=O)(O)[OH:3].[Br-:4] → C[OH:1].O=[P:2](O)([O-:3])[Br:4] (exchange): broken O1–P2, O3–H5; formed O1–H5, P2–Br4; energy change +15 kcal/mol

O=P(O)(O)[O:2][CH3:1].[Br-:3] → [CH3:1][Br:3].[O-]P(O)(O)=[O:2] (substitution at carbon): broken C1–O2; formed C1–Br3; energy change +13 kcal/mol

O=P(O)(O[CH3:1])[OH:2].[Br-:3] → [H:4][H:5].[O-]P(O)(O[CH2:1][Br:3])=[O:2] (exchange): broken C1–H4, O2–H5; formed C1–Br3, H4–H5; energy change +35 kcal/mol


C=CC(=O)[CH:2]=[CH2:1].O=[S:3]([O-])[CH3:4] → C=CC(=O)[CH:2]([CH3:1])[S:3](=O)([O-])=[CH2:4] (addition): broken C4–H5; formed C1–H5, C2–S3; energy change +1 kcal/mol

C=C[C:2]([CH:1]=C)=[O:3].C[S:4](=O)[O-] → C=C[C:2]([C-:1]=C)([OH:3])[S:4](C)(=O)=O (addition): broken C1–H5; formed C2–S4, O3–H5; energy change +39 kcal/mol


O=P(O)(O)OC[S:1][CH3:2].[Br-:3] → O=P(O)(O)OC[S-:1].[CH3:2][Br:3] (substitution at carbon): broken S1–C2; formed C2–Br3; energy change +40 kcal/mol

C[S:3][CH2:1]OP(=O)(O)[OH:2].[Br-:4] → C[SH:3].O=P(O)(O[CH2:1][Br:4])[O-:2] (exchange): broken C1–S3, O2–H5; formed C1–Br4, S3–H5; energy change +22 kcal/mol


O=P(O)(O[CH2:1][SH:3])[OH:2].[O-]P(O)(O)=[O:4] → O=P(O)(O)[O:4][CH2:1]OP([O-])(O)=[O:2].[SH2:3] (exchange): broken C1–S3, O2–H5; formed C1–O4, S3–H5; energy change -1 kcal/mol


CCCO[P:1](O)(O)=[O:2].O=[N+:4]=[O:3] → CCCO[P+:1](O)(O)[O:3][N+:4]([O-])=[O:2] (two become one): broken P1–O2; formed P1–O3, O2–N4; energy change +4 kcal/mol


O=P(O)(O)[O:2][CH2:1][B:3](O)O.[Cl-:4] → O=P(O)(O)[O:2][B-:3](O)(O)[CH2:1][Cl:4] (two become one): broken C1–O2; formed C1–Cl4, O2–B3; energy change -1 kcal/mol